Lowest calculated barriers found (gas phase, electronic energies; relative to separate molecules)

Start: NC(=O)C(=O)C(=O)Oc1ccccc1
1. N=C(O)C(=O)C(=O)Oc1ccccc1; barrier 215 ± 4 kJ/mol   reaction energy +56 ± 4 kJ/mol  ([1,3] hydrogen shift)
2. N=C1O[C@H]2C=CC=C[C@@H]2OC(=O)C1=O; barrier 375 ± 4 kJ/mol   reaction energy +221 ± 4 kJ/mol
3. O=C1N[C@H]2C=CC=C[C@@H]2OC(=O)C1=O; barrier 425 ± 4 kJ/mol   reaction energy +143 ± 4 kJ/mol
Start: CC=C=O.CN
1. CCC(=O)NC; barrier 129 ± 2 kJ/mol   reaction energy -182 ± 2 kJ/mol  (addition)
Start: CN(C)CC=C=O.O=CO
1. CN(C)C/C=C(\O)OC=O; barrier 46 ± 3 kJ/mol   reaction energy -55 ± 3 kJ/mol  (addition)
2. CN(C)CCC(=O)OC=O; barrier 140 ± 3 kJ/mol   reaction energy -109 ± 3 kJ/mol  (addition)
3. CN(C)/C=C/C(=O)C(O)O; barrier 216 ± 3 kJ/mol   reaction energy -76 ± 3 kJ/mol  (addition)